Calculated reactions (gas phase, no zero-point energy; machine-learned potential, ±0.5 kcal/mol)

O=[C:4]1C(=[CH2:1])C[CH:2]1[NH2:3]>>O=[C:4]=C(C[CH:2]=[NH:3])[CH3:1]
broken C2–C4, N3–H5; formed C1–H5
activation energy 48.1 kcal/mol

N[CH:3]1C[C:2](=[CH2:1])C1=O>>N[C@@:3]12C[C@@H:2](C1=O)[CH2:1]2
broken C3–H4; formed C1–C3, C2–H4
activation energy 61.2 kcal/mol

C=C1C(=O)[CH:2]([NH2:3])[CH2:1]1>>C=C1C(=O)[CH:2]=[CH:1]1.[NH3:3]
broken C1–H4, C2–N3; formed N3–H4
activation energy 62.4 kcal/mol

C=C1C(=O)[CH:2]([NH2:3])[CH2:1]1>>C=C(C(=O)[CH:2]=[NH:3])[CH3:1]
broken C1–C2, N3–H4; formed C1–H4
activation energy 90.9 kcal/mol